Loss of chloromethane, calculated barrier and reaction energy (gas phase, no zero-point energy; products apart, ions in contact; closed-shell steps only; machine-learned potential, ±0.6 kcal/mol)

(barrier, reaction energy; kcal/mol)
- CNC(CO)CCl → C/N=C\CO.CCl: 111.9, +25.6
- COCOC(=[NH2+])CCCl → C=C(N)O/C=[O+]\C.CCl: 96.4, +36.8
- CC1(CCl)C=CNO1 → CCl.Cc1ccno1: 60.1, -11.5
- CNC(CO)CCl → C/N=C/CO.CCl: 105.8, +18.1
- CNC(Cl)C[Si](C)(C)OC → CCl.CO[Si](C)(C)CC=N: 77.8, +18.1